Computed reactant, transition state and product (electronic energies, gas phase; ±0.7 kcal/mol)

CC(O)(C=C=O)N=O → CC(O)(C#C[O-])[NH+]=O ([1,3] hydrogen shift)

Reactant (Å):
C 0.8 -0.0 1.1
C -0.3 -0.1 0.2
O -1.5 0.5 0.8
C -0.1 0.5 -1.2
C 1.1 0.9 -1.6
O 2.2 1.2 -1.9
N -0.6 -1.6 -0.2
O -1.7 -1.9 -0.0
H 1.7 -0.5 0.7
H 0.6 -0.6 2.0
H 1.1 1.0 1.3
H -2.2 -0.2 0.6
H -0.9 0.7 -1.9

Transition state (Å), 50.3 kcal/mol above it:
C 0.9 -0.2 1.2
C -0.3 0.0 0.3
O -1.4 0.4 1.1
C -0.2 0.6 -1.0
C 0.8 1.2 -1.7
O 1.5 1.8 -2.4
N -0.7 -1.4 -0.5
O -1.8 -1.8 -0.4
H 1.7 -0.7 0.6
H 0.7 -0.7 2.1
H 1.3 0.8 1.5
H -2.1 0.7 0.5
H -0.2 -0.8 -1.5

Product (Å), at +35.4 kcal/mol:
C 0.9 -0.1 1.2
C -0.3 0.1 0.4
O -1.4 0.3 1.2
C -0.2 1.0 -0.8
C 0.6 1.1 -1.8
O 1.3 1.4 -2.7
N -0.6 -1.1 -0.5
O -1.7 -1.5 -0.7
H 1.7 -0.5 0.6
H 0.7 -0.8 2.0
H 1.2 0.8 1.6
H -2.1 0.6 0.7
H 0.2 -1.4 -1.1

Changing bonds at start, saddle and product (Å; atoms numbered as listed): C4–H13 1.08, 1.51, 2.39; N7–H13 2.84, 1.24, 1.03


O=C(/C=C/B(O)O)OCCF → C=CF.O=C(O)/C=C/B(O)O

Reactant (Å):
C -0.1 -1.1 -1.3
C 0.3 -1.2 -0.1
C 0.6 -0.1 0.8
O 1.0 -0.2 2.0
O 0.5 1.1 0.2
C 0.7 2.2 1.1
B -0.3 -2.4 -2.3
O -0.7 -3.6 -1.8
O -0.2 -2.3 -3.6
C -0.5 2.5 2.0
F -1.5 3.0 1.2
H -0.2 -0.1 -1.7
H 0.5 -2.2 0.4
H 0.9 3.0 0.4
H 1.6 2.0 1.7
H -0.8 -3.6 -0.8
H 0.1 -1.5 -3.9
H -0.8 1.7 2.5
H -0.2 3.3 2.6

Transition state (Å), 56.8 kcal/mol above it:
C 0.3 -1.2 -1.4
C 0.1 -1.2 -0.1
C 0.4 0.0 0.7
O 0.2 -0.0 2.0
O 0.9 1.1 0.2
C 0.4 2.7 1.1
B -0.1 -2.5 -2.3
O -0.5 -3.6 -1.8
O 0.1 -2.4 -3.6
C -0.4 2.5 2.1
F -1.8 2.5 1.9
H 0.7 -0.3 -1.8
H -0.3 -2.0 0.5
H -0.0 3.0 0.1
H 1.4 3.0 1.2
H -0.6 -3.6 -0.8
H 0.4 -1.6 -4.0
H -0.1 1.2 2.3
H -0.2 2.9 3.1

Product (Å), at +10.9 kcal/mol:
C 0.4 -1.5 -1.8
C -0.0 -1.2 -0.5
C 0.3 0.1 0.1
O -0.2 0.1 1.4
O 0.8 1.0 -0.4
C 0.3 3.3 2.0
B 0.1 -2.9 -2.5
O -0.2 -4.0 -1.9
O 0.3 -2.9 -3.9
C -0.6 3.2 2.9
F -1.9 3.0 2.7
H 0.9 -0.7 -2.3
H -0.5 -2.0 0.1
H 0.0 3.3 0.9
H 1.3 3.5 2.2
H -0.3 -3.9 -1.0
H 0.5 -2.1 -4.3
H 0.0 1.0 1.7
H -0.3 3.2 4.0

Bond lengths, start to saddle to product (Å; atoms in order): O5–C6 1.43, 1.96, 3.37; C10–H18 1.09, 1.33, 2.59; O4–H18 2.63, 1.27, 0.97